Lowest calculated barriers found (electronic energies, gas phase; products apart; closed-shell steps only)

# O=C1CC1

| product | barrier (kJ/mol) | reaction energy (kJ/mol) | kind |
|---|---|---|---|
| C=C1CO1 | 176 ± 9 | 41 ± 1 | [1,3] shift of a group |
| OC1=CC1 | 350 ± 1 | 93 ± 1 | [1,3] hydrogen shift |

# COc1ccc(C2CC2=O)cc1

| product | barrier (kJ/mol) | reaction energy (kJ/mol) | kind |
|---|---|---|---|
| C=C(C=O)c1ccc(OC)cc1 | 278 ± 2 | -96 ± 2 |  |
| COc1ccc(C2C=C2O)cc1 | 315 ± 9 | 84 ± 2 | [1,3] hydrogen shift |

# O=C1CC1[N+](=O)[O-]

| product | barrier (kJ/mol) | reaction energy (kJ/mol) | kind |
|---|---|---|---|
| O=C1CC=[N+]([O-])O1 | 65 ± 2 | -156 ± 2 | [1,3] shift of a group |
| O=C=C/C=[N+](/[O-])O | 103 ± 2 | -57 ± 2 |  |
| C=C[N+](=O)[O-].[C-]#[O+] | 144 ± 2 | -89 ± 2 | retro-[2+1] cycloaddition |
| O=[N+]([O-])/C=C1\CO1 | 168 ± 9 | 32 ± 2 | [1,3] shift of a group |
| O=NOC1CC1=O | 294 ± 2 | 15 ± 2 | [1,2] shift of a group |

# NCC1CC1=O

| product | barrier (kJ/mol) | reaction energy (kJ/mol) | kind |
|---|---|---|---|
| C=CCC(N)=O | 131 ± 2 | -177 ± 2 |  |
| O=C1CCCN1 | 154 ± 2 | -231 ± 2 |  |
| C=C(O)/C=C/N | 175 ± 2 | -95 ± 2 |  |
| CC(=O)/C=C/N | 193 ± 9 | -150 ± 2 |  |
| CC1CNC1=O | 218 ± 2 | -154 ± 2 |  |
| C=N.OC1=CC1 | 229 ± 2 | 191 ± 2 |  |
| C=N.CC=C=O | 229 ± 2 | 12 ± 2 |  |
| NCOC1=CC1 | 316 ± 2 | 106 ± 2 | [1,3] shift of a group |
| C=N.O=C1CC1 | 419 ± 2 | 98 ± 2 |  |

# O=C1CC1[SiH3]

| product | barrier (kJ/mol) | reaction energy (kJ/mol) | kind |
|---|---|---|---|
| C=C[SiH3].[C-]#[O+] | 143 ± 2 | -62 ± 1 | retro-[2+1] cycloaddition |
| [SiH3]/C=C1\CO1 | 172 ± 9 | 38 ± 2 | [1,3] shift of a group |
| O=CCC=[SiH2] | 185 ± 1 | 14 ± 2 |  |
| [SiH3]OC1=CC1 | 203 ± 2 | 18 ± 1 | [1,3] shift of a group |
| C=C(O)C=[SiH2] | 221 ± 9 | 21 ± 2 |  |

# O=C1CC1B(O)O

| product | barrier (kJ/mol) | reaction energy (kJ/mol) | kind |
|---|---|---|---|
| OB(O)/C=C1/CO1 | 171 ± 9 | 40 ± 2 | [1,3] shift of a group |
| OB(O)OC1=CC1 | 197 ± 2 | 7 ± 2 | [1,3] shift of a group |
| O=C/C=C\B(O)O | 249 ± 2 | -59 ± 2 |  |
| O=BO.O=C1CC1 | 295 ± 2 | 127 ± 2 |  |

# Nc1ccc(C2CC2=O)cc1

| product | barrier (kJ/mol) | reaction energy (kJ/mol) | kind |
|---|---|---|---|
| C=Cc1ccc(N)cc1.[C-]#[O+] | 138 ± 9 | -84 ± 3 | retro-[2+1] cycloaddition |
| C=C(C=O)c1ccc(N)cc1 | 271 ± 3 | -97 ± 3 |  |
| N=C1C=CC(C2CC2=O)=CC1 | 341 ± 3 | 113 ± 3 | hydrogen shift |